Calculated reactions, lowest barriers found (electronic energies, gas phase; products apart; closed-shell steps only)

product, barrier, reaction energy (kJ/mol)

O=C(O)c1cnc[nH]1
O=C(O)C1=NCN=C1	232 ± 2	96 ± 2
O=C(O)C1C=NC=N1	245 ± 2	101 ± 2
O=C=O.c1c[nH]cn1	284 ± 2	0 ± 2

* * *

Brc1cnc[nH]1
BrC1=NCN=C1	211 ± 2	53 ± 2
BrC1C=NC=N1	226 ± 2	68 ± 2
Brc1c[nH+][c-][nH]1	301 ± 2	109 ± 2

* * *

B[C@@H](C)C(O)=C=C=C1C[C@@H]1C
BC(C)/C(O)=C/C#CCC=C	185 ± 3	-114 ± 3
BC(C)C(O)=C=C=C/C=C/C	316 ± 9	-77 ± 3